Computed reactions, easiest found (gas phase, electronic energies; reactants and products apart; closed-shell steps only; from a machine-learned potential)

# C#CC(=N)C(C)(F)CN
- [CH-]=C1[NH2+]CC(C)(F)C1=N: activation energy 39 ± 1 kcal/mol; ΔE = 36 ± 1 kcal/mol
- C#C/C(N)=C(/C)F.C=N: activation energy 45 ± 1 kcal/mol; ΔE = 28 ± 1 kcal/mol
- C/C(F)=C/N.C=C=C=N: activation energy 61 ± 1 kcal/mol; ΔE = 30 ± 1 kcal/mol
- C#CC(=N)/C(C)=C/N.F: activation energy 61 ± 1 kcal/mol; ΔE = 3 ± 1 kcal/mol
- C#CC(=N)C(=C)CN.F: activation energy 64 ± 1 kcal/mol; ΔE = 13 ± 1 kcal/mol

# C=C1C=C(C)OC(C)C1
- C=CCC(=C)CC(C)=O: activation energy 60 ± 1 kcal/mol; ΔE = 13 ± 1 kcal/mol
- C=CC/C(C)=C\C(C)=O: activation energy 64 ± 1 kcal/mol; ΔE = 9 ± 1 kcal/mol
- CC(=O)C=C1CC(C)C1: activation energy 66 ± 2 kcal/mol; ΔE = 13 ± 1 kcal/mol
- C=C=CC(C)=O.C=CC: activation energy 68 ± 1 kcal/mol; ΔE = 45 ± 1 kcal/mol
- C=C1C[C@H](C)O[C@@H]2C[C@H]12: activation energy 82 ± 2 kcal/mol; ΔE = 22 ± 1 kcal/mol
- C=C=CC(=C)CC(C)O: activation energy 84 ± 1 kcal/mol; ΔE = 34 ± 1 kcal/mol
- C=C1C=C(C)CC(C)O1: activation energy 84 ± 1 kcal/mol; ΔE = 3 ± 1 kcal/mol

# C=C(C)NCC.C[C@H]1C=N[C@H]1F
- CCNC(C)(C)[C@]1(C)C=N[C@H]1F: activation energy 55 ± 1 kcal/mol; ΔE = -18 ± 1 kcal/mol

# CN1SCO/C1=C\CO
- C/N=C(\C=C/O)OCS: activation energy 50 ± 2 kcal/mol; ΔE = -17 ± 1 kcal/mol
- C=N/C(=C/CO)OCS: activation energy 57 ± 2 kcal/mol; ΔE = 4 ± 1 kcal/mol
- CN/C(=C/CO)OC=S: activation energy 57 ± 2 kcal/mol; ΔE = -6 ± 1 kcal/mol
- C=C1OCSN1C.C=O: activation energy 64 ± 1 kcal/mol; ΔE = 20 ± 1 kcal/mol
- CN1SCOC12CCO2: activation energy 65 ± 1 kcal/mol; ΔE = 1 ± 1 kcal/mol
- C=C=C1OCSN1C.O: activation energy 77 ± 1 kcal/mol; ΔE = 30 ± 1 kcal/mol